Easiest reactions found, calculated (gas phase, electronic energies; reactants and products apart; closed-shell steps only)

From CC(O)C(O)(O)NCl

| product | reaction energy (kcal/mol) | barrier (kcal/mol) |
|---|---|---|
| CC(O)C(=O)O.NCl | +1.2 ± 0.6 | 39.6 ± 0.6 |
| CC(O)C(=O)NCl.O | +3.1 ± 0.6 | 42.8 ± 0.6 |
| CC(O)/C(O)=N\Cl.O | +9.3 ± 0.6 | 54.3 ± 0.6 |
| CC(O)=C(O)O.NCl | +27.2 ± 0.6 | 72.9 ± 0.6 |
| C=CC(O)(O)NCl.O | +19.3 ± 0.6 | 75.4 ± 0.6 |
| CC(=O)C(O)(O)NCl.[H][H] | +24.2 ± 0.6 | 89.9 ± 0.6 |

* * *

From C/C=N\CC(C)CO

| product | reaction energy (kcal/mol) | barrier (kcal/mol) |
|---|---|---|
| C/C=C/O.C=NCC | +24.8 ± 0.6 | 60.1 ± 0.6 |
| C/C=C\O.C=NCC | +24.6 ± 0.6 | 62.8 ± 0.6 |
| C=CCO.C=NCC | +30.3 ± 0.6 | 62.9 ± 0.6 |
| C=C(C)C/N=C\C.O | +13.4 ± 0.6 | 76.1 ± 0.6 |
| C=CN=C.CCCO | +27.2 ± 0.6 | 81.0 ± 2.1 |
| C/C=N\C=C\C.CO | +25.0 ± 0.6 | 92.1 ± 2.1 |
| C/C=N\CCC.C=O | +22.6 ± 0.6 | 95.4 ± 0.6 |
| CCN1CC(C)CO1 | +26.5 ± 0.6 | 99.3 ± 0.6 |

* * *

From CC1CC1=N.NC1=NCC1Cl

| product | reaction energy (kcal/mol) | barrier (kcal/mol) |
|---|---|---|
| C[C@@H]1C[C@@]1(N)[C@]1(N)N=C[C@@H]1Cl | -25.0 ± 0.8 | 40.4 ± 0.8 |